Computed reactions, easiest found (electronic energies, gas phase; from a machine-learned potential, ±1.2 kJ/mol)

Reactions of O[C@H]1C[C@H]1C1=CC1

| product | reaction energy (kJ/mol) | barrier (kJ/mol) | kind |
|---|---|---|---|
| O=CCC=C1CC1 | -129 | 79 |  |
| CC(C=O)C1=CC1 | -74 | 308 |  |